Lowest calculated barriers found (gas phase, electronic energies; products apart; machine-learned potential, ±0.6 kcal/mol)

reaction, barrier, reaction energy (kcal/mol)
C[C@@H](NCN=N)[C@H](C)O>>C=NN.CC(=N)C(C)O,44.5,5.5
C[C@@H](NCN=N)[C@H](C)O>>C[C@@H](NC=[N+]=[N-])[C@H](C)O.[H][H],50.8,35.0
C[C@@H](NCN=N)[C@H](C)O>>C=[N+]=[N-].C[C@@H](N)[C@H](C)O,55.8,10.0
C[C@@H](NCN=N)[C@H](C)O>>C/C=C(/C)NCN=N.O,74.1,10.1
NC(CCO)=C(O)O>>C=C(N)C(O)O.C=O,40.1,19.9
NC(CCO)=C(O)O>>NC(=C=O)CCO.O,48.8,20.7
NC(CCO)=C(O)O>>C=C(N)C(=O)O.CO,65.6,-1.5
NC(CCO)=C(O)O>>C=CC(N)=C(O)O.O,68.8,5.9